Isomers, calculated energies in kJ/mol (electronic energies, gas phase; best shapes found; from a machine-learned potential, ±2 kJ/mol)

isomer,energy
C=C(OCC)C(C)=N,0
C=C(N)C(=C)OCC,11
CCOC1(C)N=C1C,77
CCOC1=C(C)NC1,92

---

isomer,energy
C=C(C)[C@@H]1CC[C@@H](OC)C1,0
C/C=C/[C@@H]1CC[C@@H](OC)C1,2
CO[C@@H]1CC[C@@H](C2CC2)C1,36